Lowest calculated barriers found (gas phase, no zero-point energy; relative to separate molecules; products apart, ions in contact; closed-shell steps only; machine-learned potential)

# C=C(Cl)N(C)S.O[C@@H]1C[C@H]1O

| product | reaction energy (kcal/mol) | barrier (kcal/mol) | kind |
|---|---|---|---|
| C/C(Cl)=[N+](/C)[S-].O[C@@H]1C[C@H]1O | -6.6 ± 0.8 | 17.5 ± 0.8 |  |
| C/C(Cl)=[N+](/C)S.[O-][C@@H]1C[C@H]1O | 33.2 ± 0.8 | 36.0 ± 0.8 | hydrogen transfer between molecules |
| CN(S)[C@@](C)(Cl)O[C@@H]1C[C@H]1O | -23.1 ± 0.8 | 40.9 ± 0.8 | addition |
| C=C(Cl)N(C)[C@@H](O)[C@H](O)CS | -47.6 ± 0.8 | 60.8 ± 0.8 |  |

# COC(C)(C)[C@@H](Cl)[C@H](C)CN

| product | reaction energy (kcal/mol) | barrier (kcal/mol) | kind |
|---|---|---|---|
| C=C(C)[C@@H](Cl)[C@H](C)CN.CO | 15.2 ± 0.8 | 68.0 ± 0.8 | loss of methanol |

# CON(C)C1CO1

| product | reaction energy (kcal/mol) | barrier (kcal/mol) | kind |
|---|---|---|---|
| CO/[N+](C)=C/C[O-] | 27.1 ± 0.5 | 31.3 ± 0.5 | ring opening |
| CON(C)CC=O | -19.8 ± 0.5 | 40.2 ± 0.5 |  |
| C=NC1CO1.CO | -17.2 ± 0.5 | 58.9 ± 0.5 | loss of methanol |
| CON(C)/C=C\O | -15.7 ± 0.5 | 72.5 ± 0.5 |  |

# OC[C@@H]1CO[C@H](Cl)C1

| product | reaction energy (kcal/mol) | barrier (kcal/mol) | kind |
|---|---|---|---|
| Cl.OCC1C=COC1 | 18.9 ± 0.6 | 33.6 ± 0.6 | loss of hydrogen chloride |
| OC[C@@H]1COC[C@@H]1Cl | 5.1 ± 0.6 | 62.6 ± 0.6 |  |
| O=CCC(CO)CCl | 1.4 ± 0.6 | 63.9 ± 0.6 |  |
| C=C1COC(Cl)C1.O | 11.7 ± 0.6 | 71.6 ± 0.6 | loss of water |
| C=C(CO)CC(O)Cl | 4.9 ± 0.6 | 85.2 ± 0.6 |  |
| OCC(/C=C/Cl)CO | 16.9 ± 0.6 | 89.2 ± 0.6 |  |
| OCC(/C=C\Cl)CO | 13.8 ± 0.6 | 89.3 ± 0.6 |  |
| C=O.ClC1CCCO1 | 19.2 ± 0.6 | 94.7 ± 0.6 | loss of formaldehyde |

# CCC(=C=C=CC(C)C)C[SiH3]

| product | reaction energy (kcal/mol) | barrier (kcal/mol) | kind |
|---|---|---|---|
| CCC1(C#CCC(C)C)C[SiH2]1 | 2.9 ± 0.8 | 54.4 ± 0.8 |  |

# CC(CO)CC#CN[SiH3]

| product | reaction energy (kcal/mol) | barrier (kcal/mol) | kind |
|---|---|---|---|
| CC(CO)CC([SiH3])=C=N | -2.0 ± 0.6 | 49.2 ± 0.6 | [1,3] shift of a group |
| C[C@@H]1CO[C@H]([C]N[SiH3])C1 | 7.3 ± 0.6 | 55.2 ± 0.7 |  |
| C/C=C\O.C=C=CN[SiH3] | 21.2 ± 0.6 | 59.0 ± 2.1 |  |
| C=C=CN[SiH3].C=CCO | 27.0 ± 0.7 | 62.1 ± 0.7 |  |
| C[C@@H]1CC=C(N[SiH3])[C@@H]1O | -36.8 ± 0.6 | 66.8 ± 2.1 |  |
| CC1CC=C(N[SiH3])OC1 | -35.9 ± 0.6 | 73.8 ± 0.7 |  |
| CC(CO)CC=C=N[SiH3] | -11.8 ± 0.6 | 74.6 ± 0.6 |  |
| C=O.CCCC#CN[SiH3] | 20.7 ± 0.6 | 94.3 ± 0.6 | loss of formaldehyde |

# CC(F)(N=O)C(=S)CCl

| product | reaction energy (kcal/mol) | barrier (kcal/mol) | kind |
|---|---|---|---|
| C/C(F)=C(/CCl)SN=O | -6.2 ± 0.6 | 11.0 ± 0.6 | [1,3] shift of a group |
| C/C(F)=N/O.S=C=CCl | 11.9 ± 0.6 | 51.7 ± 0.7 |  |
| CC(F)(N=O)/C(S)=C\Cl | 3.7 ± 0.6 | 58.2 ± 0.6 | [1,3] hydrogen shift |
| C=C(N=O)C(=S)CCl.F | 12.6 ± 0.7 | 65.2 ± 0.6 | loss of hydrogen fluoride |

# CSC(=C=O)/C=N\C(C)F

| product | reaction energy (kcal/mol) | barrier (kcal/mol) | kind |
|---|---|---|---|
| CS/C(C=O)=C/N=C(\C)F | -6.5 ± 0.7 | 23.2 ± 0.7 | [1,5] hydrogen shift |

# CC(=S)/N=C\Br.CC1(C)C2NN21

| product | reaction energy (kcal/mol) | barrier (kcal/mol) | kind |
|---|---|---|---|
| C/C(=N/CBr)SC12NN1C2(C)C | -19.9 ± 0.8 | 47.4 ± 0.8 | addition |

# CC(N)(C#N)OCO

| product | reaction energy (kcal/mol) | barrier (kcal/mol) | kind |
|---|---|---|---|
| C=O.CC(=O)C#N.N | 27.1 ± 0.6 | 32.4 ± 0.6 |  |
| C=O.CC(N)(O)C#N | 16.4 ± 0.6 | 51.4 ± 0.6 | loss of formaldehyde |
| C=C(N)C#N.OCO | 15.3 ± 0.6 | 61.5 ± 0.6 |  |
| CC1(N)OCOC1=N | -6.6 ± 0.6 | 64.2 ± 0.6 |  |

# C=COC(=O)C1CC1

| product | reaction energy (kcal/mol) | barrier (kcal/mol) | kind |
|---|---|---|---|
| C#C.O=C(O)C1CC1 | 29.3 ± 0.3 | 60.7 ± 0.3 | loss of acetylene |
| C=C=O.O=CC1CC1 | 27.0 ± 0.3 | 76.9 ± 0.3 | loss of ketene |
| C=COC(=O)C(=C)C | -5.9 ± 0.3 | 79.5 ± 2.0 |  |

# C/C=C1/CCCC(CC)C1

| product | reaction energy (kcal/mol) | barrier (kcal/mol) | kind |
|---|---|---|---|
| C=C(CC)CCC/C=C/C | 21.5 ± 0.4 | 66.2 ± 0.4 |  |
| C=C(CC)CC/C=C/CC | 21.9 ± 0.4 | 70.9 ± 0.4 |  |